Calculated reaction path (gas phase, electronic energies; ±2 kJ/mol)

C=CC(O)/C(=C/C)CC → C=C[C@]1(CC)[C@H](C)[C@H]1O

Reactant (Å):
C -2.48 0.70 -2.31
C -1.85 -0.06 -1.42
C -1.30 0.49 -0.13
O -2.01 -0.09 0.98
C 0.16 0.17 0.05
C 1.06 1.16 -0.07
C 2.54 1.03 0.03
C 0.52 -1.26 0.36
C 0.75 -1.48 1.85
H -2.88 0.28 -3.23
H -2.61 1.76 -2.15
H -1.72 -1.12 -1.58
H -1.43 1.57 -0.13
H -2.94 -0.05 0.77
H 0.68 2.16 -0.26
H 3.02 1.36 -0.90
H 2.93 1.66 0.83
H 2.86 0.01 0.22
H 1.42 -1.54 -0.20
H -0.28 -1.91 0.02
H 1.56 -0.86 2.22
H 1.00 -2.53 2.05
H -0.15 -1.22 2.41

Transition state (Å), 230 kJ/mol above it:
C -0.63 0.83 -2.20
C -1.18 0.03 -1.19
C -1.51 0.43 0.21
O -2.44 -0.37 0.89
C -0.09 0.13 0.47
C 0.78 1.18 0.20
C 1.74 1.08 -0.83
C 0.36 -1.28 0.75
C 0.67 -1.45 2.24
H -0.60 0.41 -3.20
H -0.82 1.90 -2.17
H -1.21 -1.04 -1.36
H -1.72 1.50 0.30
H -3.26 -0.35 0.40
H 0.36 2.18 0.33
H 0.75 0.99 -1.82
H 2.36 1.93 -1.06
H 2.22 0.12 -1.00
H 1.24 -1.54 0.16
H -0.43 -1.98 0.48
H 1.48 -0.77 2.54
H 0.98 -2.47 2.46
H -0.20 -1.22 2.84

Product (Å), at 29 kJ/mol:
C -0.94 0.94 -2.36
C -1.00 -0.04 -1.22
C -1.49 0.35 0.13
O -2.28 -0.53 0.88
C -0.03 0.01 -0.03
C 0.91 1.15 0.02
C 2.23 1.06 0.22
C 0.43 -1.32 0.52
C 0.66 -1.31 2.02
H -1.86 0.92 -2.94
H -0.80 1.96 -2.00
H -1.24 -1.06 -1.50
H -1.72 1.40 0.29
H -3.12 -0.62 0.44
H 0.48 2.13 -0.12
H -0.11 0.72 -3.03
H 2.84 1.95 0.24
H 2.73 0.11 0.38
H 1.35 -1.62 -0.01
H -0.32 -2.07 0.28
H 1.42 -0.59 2.31
H 0.97 -2.29 2.38
H -0.27 -1.04 2.53

Changing bonds at start, saddle and product (Å; atoms numbered as listed): C7–H16 1.09, 1.40, 4.02; C1–H16 5.71, 1.44, 1.09; C2–C5 2.50, 1.99, 1.53


COC1=CCCC1SC → C=S.COC1=CCCC1

Reactant (Å):
C 0.79 -0.92 -0.27
C 0.16 -0.38 0.78
C -1.30 -0.14 0.53
C -1.55 -0.95 -0.75
C -0.17 -1.17 -1.40
O 0.64 0.01 1.98
C 2.04 -0.15 2.14
S -1.71 1.63 0.44
C -0.74 2.12 -1.00
H 1.85 -1.15 -0.32
H -1.90 -0.49 1.37
H -1.98 -1.91 -0.47
H -2.26 -0.45 -1.41
H 0.01 -0.49 -2.23
H -0.08 -2.19 -1.80
H 2.32 -1.20 2.06
H 2.28 0.22 3.13
H 2.58 0.42 1.39
H -1.13 1.67 -1.91
H 0.30 1.85 -0.87
H -0.83 3.20 -1.08

Transition state (Å), 191 kJ/mol above it:
C 0.62 -0.45 -0.43
C -0.02 -0.43 0.84
C -1.40 -0.41 0.65
C -1.71 -1.12 -0.66
C -0.33 -1.18 -1.37
O 0.52 -0.08 2.02
C 1.93 0.13 2.02
S -1.62 1.76 0.16
C -0.40 2.03 -0.96
H 1.69 -0.64 -0.52
H -2.09 -0.42 1.48
H -2.09 -2.12 -0.46
H -2.45 -0.58 -1.24
H -0.37 -0.71 -2.35
H -0.01 -2.22 -1.52
H 2.45 -0.79 1.75
H 2.19 0.41 3.03
H 2.21 0.92 1.33
H -0.62 1.94 -2.02
H 0.44 0.75 -0.75
H 0.40 2.72 -0.69

Product (Å), at 121 kJ/mol:
C 0.73 -0.46 -0.47
C 0.00 -0.47 0.85
C -1.26 -0.89 0.74
C -1.59 -1.24 -0.68
C -0.20 -1.31 -1.35
O 0.52 0.04 2.00
C 1.94 0.03 2.10
S -1.84 2.35 0.16
C -0.91 2.75 -1.09
H 1.73 -0.88 -0.41
H -1.97 -0.91 1.56
H -2.14 -2.17 -0.78
H -2.21 -0.45 -1.14
H -0.21 -0.98 -2.39
H 0.15 -2.34 -1.34
H 2.33 -0.99 2.04
H 2.17 0.45 3.07
H 2.40 0.64 1.32
H -1.16 2.48 -2.11
H 0.82 0.57 -0.83
H 0.02 3.30 -0.95

Bond lengths, start to saddle to product (Å; atoms in order): C3–S8 1.82, 2.24, 3.34; C9–H20 1.09, 1.54, 2.80; C1–H20 2.88, 1.26, 1.10


C=CN(O)[C@H]1O[C@H]1F → C/C=[N+](\[O-])[C@H]1O[C@H]1F ([1,4] hydrogen shift)

Reactant (Å):
C -0.84 0.41 -2.15
C 0.03 0.11 -1.19
N 0.15 0.81 0.02
O -0.89 1.73 0.24
C 0.46 0.18 1.24
O -0.31 -1.00 1.68
C 1.04 -1.14 1.42
F 1.36 -1.93 0.36
H -0.81 -0.16 -3.07
H -1.55 1.22 -2.07
H 0.76 -0.68 -1.29
H -1.70 1.20 0.27
H 0.58 0.91 2.02
H 1.69 -1.37 2.25

Transition state (Å), 123 kJ/mol above it:
C -1.20 0.60 -1.88
C -0.44 -0.18 -0.98
N -0.09 0.48 0.10
O -0.58 1.73 0.15
C 0.34 -0.06 1.35
O 0.26 -1.48 1.49
C 1.53 -0.90 1.42
F 2.20 -1.15 0.28
H -1.78 0.06 -2.61
H -0.71 1.48 -2.29
H -0.31 -1.25 -0.98
H -1.43 1.46 -0.76
H -0.01 0.55 2.17
H 2.17 -1.00 2.28

Product (Å), at -27 kJ/mol:
C -1.22 0.60 -1.89
C -0.69 -0.13 -0.72
N -0.21 0.55 0.28
O -0.17 1.83 0.35
C 0.35 -0.09 1.45
O 0.43 -1.51 1.46
C 1.62 -0.79 1.35
F 2.21 -0.87 0.15
H -1.59 -0.09 -2.64
H -0.45 1.24 -2.32
H -0.64 -1.21 -0.63
H -2.03 1.26 -1.58
H 0.01 0.41 2.35
H 2.33 -0.88 2.15

Bond lengths, start to saddle to product (Å; atoms in order): O4–H12 0.97, 1.27, 2.74; C1–H12 2.69, 1.44, 1.09